Lowest calculated barriers found (gas phase, electronic energies; relative to separate molecules)

C1[SiH2][C@@H]2C[C@H]12.CN1[C@@H]2S[C@@]21C

| product | reaction energy (kcal/mol) | barrier (kcal/mol) |
|---|---|---|
| C/C1=C/N(C)[SiH2]C[C@H]2C[C@H]2S1 | -86.8 ± 0.8 | 33.3 ± 2.1 |